Loss of isocyanic acid, calculated barrier and reaction energy (gas phase, no zero-point energy; products apart; closed-shell steps only; ±0.6 kcal/mol)

(barrier, reaction energy; kcal/mol)
C/N=C(/CC(N)=O)C(F)(F)F → C=C(NC)C(F)(F)F.N=C=O: 38, 13
C=C(CC)C(N)=O → C=CCC.N=C=O: 79, 18
C/N=C(/CBr)C(N)=O → C/N=C/CBr.N=C=O: 82, 14
C=C(C#CCC)C(N)=O → C=CC#CCC.N=C=O: 83, 19
C/N=C/CC(N)=O → C/C=N/C.N=C=O: 85, 15
C/N=C(/CC(N)=O)C(N)=O → C/N=C/CC(N)=O.N=C=O: 86, 18